Calculated relative energies of isomers, eV (gas phase, electronic energies; best shapes found; ±0.02 eV)

isomer,energy
C[C@@H]1CNC[C@@]1(O)CBr,0.00
CNCC(C)C(=O)CBr,0.30
CNC/C(C)=C(\O)CBr,0.53
C[C@@H]1CN(C)[C@]1(O)CBr,0.74

isomer,energy
C=C(F)N=C1CC1,0.00
C/C(F)=N/C1=CC1,0.30
CC(F)N=C1C=C1,0.46
C=C[C]/N=C(/C)F,0.49
C=C[C]/N=C(\C)F,0.57
C=C(F)NC1=CC1,0.62